Ring opening, calculated (gas phase, electronic energies; closed-shell steps only)

(barrier, reaction energy; kcal/mol)
CCC(=O)P1C=CNC1C#N | CC/C([O-])=P/C=C\[NH+]=C\C#N | 64 ± 2 | 27 ± 1
CN1[C@@H]2CS[C@@]21C | CC1=[N+](C)[CH-]CS1 | 40 ± 2 | 5 ± 1
CSNO/C=C\[C@@H]1S[C@H]1S | CSNO/C=C\[CH-]/[S+]=C\S | 49 ± 2 | 31 ± 1
CC1(C)C=CN1SCN | CC(C)=C/C=N/SCN | 20 ± 1 | -21 ± 1
C=CN1C(F)=C/C1=C\C | C=C/N=C(\F)C=C=CC | 29 ± 1 | -15 ± 1
S=C1CC=C2OCN12 | C=[N+]1C(=S)CC=C1[O-] | 28 ± 1 | -10 ± 2
C/N=C1\NC(P)S1 | C/N=C([S-])\[NH+]=C/P | 35 ± 1 | 20 ± 1